Computed barriers and reaction energies (gas phase, no zero-point energy; reactants and products apart; closed-shell steps only; from a machine-learned potential, ±0.6 kcal/mol)

reactant: CC1=C2C[N:1]([CH2:2][O:3]1)[O:4]2
product: CC(C(C[N:1]=[CH2:2])=[O:4])=[O:3]
bonds: broken N1–O4, C2–O3
barrier: 7.1 kcal/mol
reaction energy: -100.7 kcal/mol

reactant: CN1SC([O-])=[C:2]=[S+]1.Cl[CH2:1]C1=CON1
product: CN1SC(=O)[C@@H:2]([C@H:1](Cl)C2=CON2)S1
bonds: broken C1–H3; formed C1–C2, H3–C2
barrier: 44.8 kcal/mol
reaction energy: -52.0 kcal/mol

reactant: N[C@@H]1N[C@@:1](N=[O:4])([CH2:2][OH:3])CC1=O
product: NC1N/[C:1](=N/[OH:4])CC1=O.[CH2:2]=[O:3]
bonds: broken C1–C2, O3–H5; formed O4–H5
barrier: 33.0 kcal/mol
reaction energy: +1.4 kcal/mol

reactant: N[C@@H]1N[C@](CO)([N:1]=O)[CH2:2]C1=O
product: N[C@@H]1N[C@](CO)([NH+:1]=O)[CH:2]=C1[O-]
bonds: broken C2–H3; formed N1–H3
barrier: 46.2 kcal/mol
reaction energy: +23.8 kcal/mol

reactant: N[C@@H]1N[C@](CO)(N=O)[CH2:1]C1=[O:2]
product: N[C@@H]1N[C@](CO)(N=O)[CH:1]=C1[OH:2]
bonds: broken C1–H3; formed O2–H3
barrier: 79.3 kcal/mol
reaction energy: +8.7 kcal/mol

reactant: N[C@@H]1[NH:1][C@](CO)(N=O)C[C:2]1=[O:3]
product: N[C@@H]1[N:1]2[C@](CO)(N=O)C[C@:2]12[OH:3]
bonds: broken N1–H4; formed N1–C2, O3–H4
barrier: 84.8 kcal/mol
reaction energy: +43.2 kcal/mol

reactant: CC[NH:1][C@@:2]1(C)[C@@H](C)O[NH:3]1
product: CC/[N:1]=[C:2](\C)C(C)O[NH2:3]
bonds: broken N1–H4, C2–N3; formed N3–H4
barrier: 42.3 kcal/mol
reaction energy: -6.8 kcal/mol

reactant: CC[NH:1][C@@:2]1(C)[C@@H](C)O[NH:3]1
product: CC1O[N:3]=[C:2]1C.CC[NH2:1]
bonds: broken N1–C2, N3–H4; formed N1–H4
barrier: 55.6 kcal/mol
reaction energy: +9.7 kcal/mol

reactant: C[C@H]1ON[C@@]1(C)[NH:3][CH2:2][CH3:1]
product: C[C@H]1ON[C@@]1(C)[NH2:3].[CH2:1]=[CH2:2]
bonds: broken C1–H4, C2–N3; formed N3–H4
barrier: 77.0 kcal/mol
reaction energy: +19.5 kcal/mol

reactant: C[CH:1]([CH3:2])[CH:3](C)C#[C:4]C=N
product: C[CH:1]=[CH2:2].C[CH:3]=C=[CH:4]C=N
bonds: broken C1–C3, C2–H5; formed C4–H5
barrier: 59.0 kcal/mol
reaction energy: +22.7 kcal/mol

reactant: CC(C)[CH:1](C)C#CC=[NH:2]
product: CC(C)[C:1](C)=C=C=C[NH2:2]
bonds: broken C1–H3; formed N2–H3
barrier: 79.0 kcal/mol
reaction energy: +7.3 kcal/mol

reactant: CC([CH:1](C)C)[C:2]#CC=[NH:3]
product: CC1[C:1](C)(C)[C:2]1=C=C[NH2:3]
bonds: broken C1–H4; formed C1–C2, N3–H4
barrier: 85.0 kcal/mol
reaction energy: +18.3 kcal/mol

reactant: CC(C)C(C)C#[C:1][CH:2]=[NH:3]
product: CC(C)C(C)C#[CH:1].[CH:2]#[N:3]
bonds: broken C1–C2, N3–H4; formed C1–H4
barrier: 98.5 kcal/mol
reaction energy: +11.3 kcal/mol

reactant: CC1=C[NH:1]C(=[O:2])B(O)O1
product: CC1=C[N:1]=C([OH:2])B(O)O1
bonds: broken N1–H3; formed O2–H3
barrier: 43.2 kcal/mol
reaction energy: +6.0 kcal/mol

reactant: CC1=C[NH:1][C:2](=O)[B:3](O)O1
product: CC1=C[NH:1][B:3](O)O1.[O+]#[C-:2]
bonds: broken N1–C2, C2–B3; formed N1–B3
barrier: 44.6 kcal/mol
reaction energy: -3.4 kcal/mol

reactant: O=C1NC=[C:2]([CH3:1])[O:3]B1O
product: O=C(NC=[C:2]=[CH2:1])B(O)[OH:3]
bonds: broken C1–H4, C2–O3; formed O3–H4
barrier: 88.1 kcal/mol
reaction energy: +26.4 kcal/mol

reactant: OB1OC([CH3:1])=[CH:2]N[C:3]1=[O:4]
product: OB1OC(=[CH2:1])[C@H:2]2N[C@@:3]12[OH:4]
bonds: broken C1–H5; formed C2–C3, O4–H5
barrier: 103.4 kcal/mol
reaction energy: +41.8 kcal/mol